Calculated start, saddle point and product (gas phase, electronic energies; ±2 kJ/mol)

CCC(C)(CC)N=N → C=C.CC/C(C)=N/N (loss of ethylene)

Reactant (Å):
C 1.02 -1.30 1.95
C 0.05 -0.21 1.52
C -0.03 0.05 0.01
C -0.44 -1.20 -0.76
C -1.00 1.21 -0.22
C -1.21 1.60 -1.68
N 1.30 0.57 -0.36
N 1.89 -0.07 -1.25
H 0.73 -2.27 1.57
H 1.04 -1.37 3.04
H 2.03 -1.09 1.61
H -0.96 -0.45 1.87
H 0.32 0.73 2.00
H -0.44 -1.02 -1.83
H -1.44 -1.49 -0.45
H 0.24 -2.02 -0.57
H -0.62 2.07 0.33
H -1.96 0.93 0.22
H -1.71 0.81 -2.24
H -0.26 1.81 -2.18
H -1.82 2.49 -1.75
H 2.79 0.41 -1.40

Transition state (Å), 204 kJ/mol above it:
C 0.83 -1.39 2.13
C 0.02 -0.21 1.61
C 0.10 -0.06 0.10
C -0.44 -1.25 -0.68
C -1.05 1.28 -0.33
C -0.99 1.65 -1.70
N 1.29 0.49 -0.29
N 1.39 0.50 -1.61
H 0.46 -2.34 1.74
H 0.78 -1.44 3.22
H 1.87 -1.29 1.84
H -1.03 -0.33 1.90
H 0.38 0.71 2.06
H -0.67 -1.00 -1.71
H -1.35 -1.62 -0.20
H 0.30 -2.05 -0.68
H -0.78 2.04 0.39
H -1.95 0.74 -0.03
H -1.63 1.16 -2.42
H 0.43 0.82 -2.04
H -0.60 2.62 -1.98
H 2.13 1.15 -1.87

Product (Å), at 73 kJ/mol:
C 0.82 -1.68 2.51
C 0.26 -0.42 1.86
C 0.54 -0.38 0.38
C -0.13 -1.37 -0.52
C -1.62 1.93 -0.98
C -1.66 2.14 -2.30
N 1.38 0.49 -0.03
N 1.68 0.46 -1.39
H 0.41 -2.59 2.06
H 0.57 -1.71 3.57
H 1.90 -1.72 2.42
H -0.82 -0.37 2.02
H 0.70 0.46 2.31
H -0.77 -0.86 -1.25
H -0.75 -2.06 0.04
H 0.62 -1.94 -1.08
H -0.83 2.33 -0.37
H -2.39 1.35 -0.49
H -2.45 1.73 -2.91
H 0.86 0.31 -1.97
H -0.90 2.73 -2.80
H 2.09 1.35 -1.63

Bond lengths, start to saddle to product (Å; atoms in order): C3-C5 1.54, 1.82, 3.45; C6-H20 1.09, 1.68, 3.13; N8-H20 2.99, 1.10, 1.01